Calculated start, saddle point and product (electronic energies, gas phase; ±2 kJ/mol)

OCC1C=COC1 → C1=CCOC1.C=O (loss of formaldehyde)

Reactant (Å):
O -0.245 -0.568 1.844
C -1.211 -0.963 0.976
C -0.880 -0.900 -0.314
C 0.507 -0.317 -0.427
C 0.935 -0.296 1.052
C 0.482 1.075 -1.052
O -0.290 1.985 -0.293
H -2.133 -1.280 1.437
H -1.515 -1.173 -1.139
H 1.172 -0.949 -1.020
H 1.318 0.674 1.360
H 1.663 -1.074 1.278
H 0.110 1.007 -2.080
H 1.489 1.489 -1.087
H -1.135 1.562 -0.114

Transition state (Å), 239 kJ/mol above it:
O -1.753 -0.057 -0.177
C -1.001 -1.047 0.479
C 0.032 -0.425 1.213
C 0.334 0.743 0.523
C -0.921 1.110 -0.255
C 1.403 -0.124 -0.855
O 0.742 -1.100 -1.368
H -1.607 -1.864 0.844
H 0.683 -0.934 1.907
H 1.013 1.499 0.890
H -0.714 1.328 -1.305
H -1.455 1.955 0.185
H 1.442 0.809 -1.424
H 2.317 -0.348 -0.295
H -0.191 -1.456 -0.417

Product (Å), at 94 kJ/mol:
O -1.771 0.023 -0.160
C -1.054 -1.007 0.517
C 0.068 -0.301 1.213
C 0.065 0.986 0.877
C -1.067 1.256 -0.066
C 1.864 -0.530 -1.437
O 1.208 -1.388 -1.970
H -1.728 -1.512 1.211
H 0.765 -0.795 1.872
H 0.756 1.743 1.217
H -0.713 1.561 -1.058
H -1.746 2.030 0.300
H 1.729 0.535 -1.675
H 2.634 -0.771 -0.689
H -0.685 -1.742 -0.205

Bond lengths, start to saddle to product (Å; atoms in order): C4–C6 1.53, 1.95, 3.30; O7–H15 0.96, 1.38, 2.61; C2–H15 2.75, 1.28, 1.09


C[C@@H]1C[C@H](C)O[C@@](C)(N)N1 → CC(=N)N[C@H](C)C[C@H](C)O

Reactant (Å):
C 2.072 -1.935 0.164
C 0.769 -1.202 -0.078
C 0.901 -0.121 -1.146
C -0.376 0.696 -1.228
C -0.261 1.878 -2.163
O -0.703 1.214 0.054
C -0.863 0.210 1.077
C -1.042 1.001 2.354
N -2.033 -0.613 0.862
N 0.293 -0.648 1.190
H 2.429 -2.401 -0.754
H 1.943 -2.704 0.923
H 2.840 -1.239 0.506
H 0.028 -1.934 -0.417
H 1.728 0.546 -0.884
H 1.123 -0.568 -2.118
H -1.192 0.046 -1.572
H -1.189 2.447 -2.169
H -0.051 1.539 -3.176
H 0.545 2.534 -1.837
H -0.197 1.671 2.502
H -1.948 1.599 2.286
H -1.127 0.312 3.190
H -2.791 -0.036 0.525
H -1.864 -1.339 0.180
H 1.041 -0.102 1.602

Transition state (Å), 173 kJ/mol above it:
C 1.939 -1.994 0.065
C 0.694 -1.141 -0.098
C 0.829 -0.092 -1.198
C -0.515 0.565 -1.571
C -0.258 1.806 -2.418
O -1.294 0.826 -0.466
C -0.754 -0.034 1.556
C -0.825 1.051 2.573
N -1.873 -0.772 1.322
N 0.443 -0.438 1.165
H 2.138 -2.541 -0.855
H 1.824 -2.706 0.880
H 2.808 -1.366 0.272
H -0.169 -1.778 -0.286
H 1.541 0.669 -0.852
H 1.269 -0.558 -2.083
H -1.025 -0.171 -2.228
H -1.209 2.240 -2.725
H 0.331 1.579 -3.312
H 0.277 2.549 -1.823
H 0.158 1.404 2.871
H -1.381 1.871 2.120
H -1.361 0.699 3.453
H -2.664 -0.373 1.805
H -2.032 -0.655 0.306
H 1.179 0.211 1.401

Product (Å), at 4 kJ/mol:
C 1.997 -1.630 0.104
C 0.695 -0.848 -0.021
C 0.738 0.095 -1.230
C -0.618 0.460 -1.826
C -0.450 1.336 -3.051
O -1.439 1.170 -0.922
C -0.733 -0.090 1.875
C -0.698 0.589 3.219
N -1.800 -0.539 1.309
N 0.461 -0.163 1.241
H 2.179 -2.212 -0.797
H 1.960 -2.307 0.955
H 2.842 -0.951 0.237
H -0.137 -1.543 -0.140
H 1.266 1.013 -0.954
H 1.322 -0.392 -2.016
H -1.119 -0.472 -2.121
H -1.425 1.581 -3.468
H 0.144 0.834 -3.815
H 0.047 2.265 -2.774
H 0.275 0.496 3.698
H -0.921 1.647 3.092
H -1.451 0.155 3.872
H -2.593 -0.431 1.931
H -1.724 0.551 -0.228
H 1.258 0.237 1.704

Bond lengths, start to saddle to product (Å; atoms in order): O6–C7 1.44, 2.26, 3.15; N9–H25 1.01, 1.03, 1.89; O6–H25 2.81, 1.83, 0.97